Ring closure (ring of 4), calculated barrier and reaction energy (electronic energies, gas phase; closed-shell steps only; machine-learned potential)

barrier, reaction energy in kJ/mol
C/C=C(C)/N=C(/C)[SiH2]C>>C[SiH2][C@@]1(C)N=C(C)[C@H]1C  125 ± 3  9 ± 3
C=NC(=C=C(C)Cl)COC>>COCC1=NC/C1=C(/C)Cl  126 ± 3  -59 ± 3
C1=NNCC=1C1=CC1>>C1NN=C2C1=C1CC21  130 ± 9  -15 ± 9
CO/C=C(\C)C(F)=C1CC1>>COC1C(C)=C(F)C12CC2  144 ± 3  4 ± 3
C/C=C\C(F)=C\C>>C[C@@H]1C(F)=C[C@@H]1C  193 ± 2  41 ± 2
C/C=C/C(=N)CCl>>CC1C=C(CCl)N1  198 ± 2  76 ± 2
CC(=O)/C=C/B(O)O>>CC1=CC(B(O)O)O1  228 ± 2  111 ± 2
C=C/C=C(/C)F>>CC1(F)C=CC1  229 ± 2  46 ± 2
C=N/N=C(\N)Cl>>NC1(Cl)CN=N1  248 ± 2  82 ± 2
C=CC1=C(C)CC1C>>C[C@@H]1C[C@]2(C)CC=C12  249 ± 1  140 ± 1
OB(O)/C=C/c1cccs1>>OB(O)[C@@H]1C=C2SC=C[C@H]21  255 ± 3  180 ± 3
OC1=CC(F)=CSCO1>>O[C@@]12C=C(F)[C@H]1SCO2  305 ± 3  216 ± 3